Calculated reactions, lowest barriers found (electronic energies, gas phase; reactants and products apart; closed-shell steps only; from a machine-learned potential)

**C=CC(N)OCF**

| product | barrier (kcal/mol) | reaction energy (kcal/mol) |
|---|---|---|
| C/C=C\N.O=CF | 42.1 ± 0.5 | -3.3 ± 0.5 |
| C[C@@H]1N[C@@H]1OCF | 76.4 ± 0.5 | 12.4 ± 0.5 |
| C=C.N=COCF | 103.7 ± 0.5 | 16.1 ± 0.5 |

---

**S=NC1OCO1**

| product | barrier (kcal/mol) | reaction energy (kcal/mol) |
|---|---|---|
| C=O.O=CN=S | 36.8 ± 2.0 | -1.1 ± 2.0 |
| O=CO/C=N\S | 38.9 ± 2.1 | -52.2 ± 2.0 |
| C1=NSOCO1 | 40.5 ± 2.1 | -38.1 ± 2.0 |
| C1OC2N=S2O1 | 49.7 ± 2.1 | -7.1 ± 2.0 |

---

**C1[SiH2][C@@H]2C[C@H]12.N/C(F)=C\S**

| product | barrier (kcal/mol) | reaction energy (kcal/mol) |
|---|---|---|
| N[C@@H](F)[C@@H](S)[Si@H]1C[C@H]2C[C@H]21 | 39.8 ± 0.9 | -31.7 ± 0.7 |
| N[C@]1(F)[C@@H]2C[C@@H]2C[SiH2][C@@H]1S | 40.9 ± 0.7 | -38.1 ± 0.7 |

---

**C=C(/C(=C\C)CON)C(C)C**

| product | barrier (kcal/mol) | reaction energy (kcal/mol) |
|---|---|---|
| C=C/C(CON)=C(\C)C(C)C | 39.4 ± 0.8 | 0.5 ± 0.8 |
| C=C(CC)C(=C)C(C)C.N=O | 48.9 ± 0.8 | 23.3 ± 0.8 |
| C/C=C1/CONC1(C)C(C)C | 57.1 ± 0.8 | -14.7 ± 0.8 |
| C=C=C(CC)CON.C=CC | 69.2 ± 0.8 | 37.1 ± 0.8 |

---

**CCN(C)NS**

| product | barrier (kcal/mol) | reaction energy (kcal/mol) |
|---|---|---|
| CC[NH+](C)N[S-] | 28.7 ± 0.4 | 19.4 ± 0.4 |
| C=C.CNNS | 72.4 ± 0.4 | 22.8 ± 0.4 |

---

**CC#CCC(C)(Cl)OC**

| product | barrier (kcal/mol) | reaction energy (kcal/mol) |
|---|---|---|
| C=C(Cl)OC.C=C=CC | 71.8 ± 0.6 | 31.7 ± 0.6 |
| CC#C/C=C(/C)Cl.CO | 74.9 ± 0.6 | 18.6 ± 0.6 |
| C=C(Cl)CC#CC.CO | 78.2 ± 0.6 | 23.6 ± 0.6 |
| C=C=C(C)C.CC(=O)Cl | 83.7 ± 0.6 | -1.5 ± 0.6 |
| CC(=O)CC(Cl)=C(C)C | 83.8 ± 0.6 | -31.8 ± 0.6 |

---

**C=COC(C)N(C)C(=O)F**

| product | barrier (kcal/mol) | reaction energy (kcal/mol) |
|---|---|---|
| C=CN(C)C(=O)F.CC=O | 47.0 ± 0.8 | 8.9 ± 0.7 |
| C/C=N\C.C=COC(=O)F | 55.5 ± 0.7 | 26.9 ± 0.7 |
| C/N=C(\O)F.C=COC=C | 67.0 ± 0.7 | 46.8 ± 0.7 |
| C=COC=C.CNC(=O)F | 73.2 ± 0.7 | 24.5 ± 0.7 |
| C=C1O[C@@H](C)N(C)[C@@]1(O)F | 82.2 ± 0.7 | 9.0 ± 0.7 |
| C/C=N\C(=O)F.CCC=O | 97.0 ± 0.7 | 10.6 ± 0.7 |
| C[C@@H]1CN(C(=O)F)[C@@H](C)O1 | 98.8 ± 0.7 | -18.1 ± 0.7 |
| C/C=N/C(=O)F.CCC=O | 99.5 ± 0.8 | 9.7 ± 0.7 |

---

**CC1=NCC(N)C1**

| product | barrier (kcal/mol) | reaction energy (kcal/mol) |
|---|---|---|
| CC1=NCC=C1.N | 59.2 ± 0.5 | 10.4 ± 0.5 |
| C[C@@]12C[C@@H](CN1)N2 | 85.7 ± 0.5 | 25.3 ± 0.5 |
| C/N=C(/C)CC=N | 99.1 ± 0.5 | 18.5 ± 0.5 |
| CC(C)=NCC=N | 99.3 ± 0.5 | 15.3 ± 0.5 |